Calculated reaction path (gas phase, no zero-point energy; from a machine-learned potential, ±3 kJ/mol)

CCC(/C=C(\O)Cl)[SiH2]O → CCC(C=C=O)[SiH2]O.Cl (loss of hydrogen chloride)

Reactant (Å):
C 1.679 -0.759 1.899
C 1.371 0.222 0.776
C 0.088 -0.118 0.005
C -0.092 0.815 -1.156
C -0.471 0.423 -2.372
O -0.768 -0.865 -2.675
Cl -0.664 1.531 -3.691
Si -1.483 0.006 1.033
O -2.794 -0.345 0.114
H 1.721 -1.779 1.518
H 2.639 -0.533 2.360
H 0.919 -0.731 2.680
H 2.204 0.242 0.070
H 1.291 1.235 1.182
H 0.153 -1.143 -0.373
H 0.072 1.873 -1.005
H -0.807 -0.960 -3.630
H -1.529 -0.945 2.157
H -1.537 1.388 1.566
H -2.787 -0.012 -0.784

Transition state (Å), 206 kJ/mol above it:
C 1.705 -0.694 1.955
C 1.344 0.203 0.778
C 0.035 -0.210 0.094
C -0.220 0.663 -1.124
C -0.503 0.122 -2.276
O -0.836 -0.769 -3.073
Cl -0.151 1.454 -4.179
Si -1.516 -0.049 1.156
O -2.832 -0.528 0.307
H 1.779 -1.735 1.641
H 2.664 -0.404 2.380
H 0.960 -0.641 2.749
H 2.148 0.182 0.040
H 1.260 1.241 1.112
H 0.105 -1.254 -0.226
H -0.162 1.738 -1.053
H -0.478 -0.143 -3.993
H -1.482 -0.920 2.340
H -1.597 1.372 1.564
H -3.020 -0.080 -0.518

Product (Å), at 34 kJ/mol:
C 1.666 -0.492 1.938
C 1.141 0.358 0.788
C -0.161 -0.183 0.185
C -0.586 0.657 -1.007
C -0.785 0.150 -2.198
O -0.965 -0.322 -3.252
Cl 1.732 0.343 -5.090
Si -1.629 -0.189 1.363
O -2.982 -0.710 0.598
H 1.828 -1.520 1.613
H 2.613 -0.102 2.306
H 0.968 -0.516 2.775
H 1.894 0.420 -0.001
H 0.973 1.384 1.128
H -0.001 -1.211 -0.155
H -0.713 1.728 -0.917
H 0.657 -0.086 -4.531
H -1.459 -1.101 2.505
H -1.772 1.203 1.850
H -3.212 -0.264 -0.216

Bond lengths, start to saddle to product (Å; atoms in order): C5–Cl7 1.73, 2.35, 3.84; O6–H17 0.96, 1.17, 2.08; Cl7–H17 2.50, 1.64, 1.28